Calculated reaction energies (electronic energies, gas phase; products apart; ±0.6 kcal/mol)

C=CN(C)C[CH2:1]C(C)=[O:2] → C=CN(C)C/[CH:1]=C(/C)[OH:2] (rearrangement): broken C1–H3; formed O2–H3; reaction energy +6.1 kcal/mol

C=C[N:1](C)[CH2:2][CH2:3]C(C)=O → C=C[NH:1]C.CC(=O)[CH:3]=[CH2:2] (fragmentation): broken N1–C2, C3–H4; formed N1–H4; reaction energy +18.9 kcal/mol

CC([CH2:3]CN(C)[CH:2]=[CH2:1])=[O:4] → CC1=[CH:3]CN(C)[CH2:2][CH2:1][O:4]1 (rearrangement): broken C3–H5; formed C1–O4, C2–H5; reaction energy +7.8 kcal/mol

CN(CCC([CH3:3])=[O:4])[CH:2]=[CH2:1] → CN1CCC(=[CH2:3])[O:4][CH2:1][CH2:2]1 (rearrangement): broken C3–H5; formed C1–O4, C2–H5; reaction energy +8.4 kcal/mol

C[N:2](C=[CH2:1])[CH2:3][CH2:4][C:5](C)=O → C/[N:2]=C\[CH2:1][C:5](C)=O.[CH2:3]=[CH2:4] (loss of ethylene): broken N2–C3, C4–C5; formed C1–C5; reaction energy +22.4 kcal/mol

C=CN(C)C[CH2:1][C:2](=O)[CH3:3] → C=CN(C)C[CH:1]=[C:2]=O.[CH4:3] (loss of methane): broken C1–H4, C2–C3; formed C3–H4; reaction energy +25.8 kcal/mol